Loss of methane: 15 computed examples (electronic energies, gas phase; closed-shell steps only; from a machine-learned potential)

(barrier; kcal/mol)
CO[SiH2]c1ccco1 | C.O=[SiH]c1ccco1 | 87.8 ± 0.6
CN/C(O)=C\SC(C)=N | C.CN/C(O)=C\SC#N | 102.3 ± 0.7
CO[SiH2]C(C)(C)C | C.CC(C)(C)[SiH]=O | 88.6 ± 0.5
CCO[SiH3] | C.C=[O+][SiH2-] | 96.7 ± 0.3
CO[SiH2]C(C)=O | C.CO[SiH]=C=O | 74.7 ± 0.5
CO[SiH2]Br | C.O=[SiH]Br | 87.0 ± 0.3
CC(C)[SiH2]OCCO | C.C=C[SiH2]OCCO | 90.5 ± 2.1
CCC1=C(S)C(=S)CCS1 | C.C=C1SCCC(=S)C1=S | 74.1 ± 0.7
CC(=O)/C(S)=C1\CNCO1 | C.O=C=C(S)C1=CNCO1 | 90.9 ± 0.7
CCC(C)C1=CC1 | C.CCC=C1C=C1 | 81.3 ± 2.0
COCCNC(C)C | C.C/C=N/CCOC | 85.7 ± 2.1
CO[SiH2]NC(C)=O | C.CO[SiH2]N=C=O | 86.2 ± 0.5
COCCO[SiH2]C(C)C | C.C=C[SiH2]OCCOC | 91.5 ± 2.1
CO[SiH2]C1CCC1 | C.C1CC2(C1)O[SiH2]2 | 95.4 ± 0.6
C=NC(C)C(C)(C)NC | C.C=NC(C)/C(C)=N\C | 103.8 ± 0.6